Retro-[2+2] cycloaddition, calculated barrier and reaction energy (gas phase, electronic energies; products apart; closed-shell steps only)

(barrier, reaction energy; kJ/mol)
N=C1OC2N1NCP2O | N=C=O.OP1C=NNC1 | 148 ± 3 | -80 ± 3
CNC1(S)CNS1 | C=N.CNC(=S)S | 215 ± 9 | -40 ± 2
O=C1C[C@@H]2CCO[C@H]12 | C1=COCC1.C=C=O | 214 ± 1 | 91 ± 1
NC1(S)COP1 | C=O.NC(=P)S | 238 ± 9 | 91 ± 2
CB1N[C@@H]2[C@@H](C)[C@H]12 | CB=N.CC1C=C1 | 236 ± 2 | 173 ± 2
OC(O)CC1CCC1 | C=C.C=CCC(O)O | 289 ± 8 | 89 ± 1